Loss of carbon dioxide, calculated (electronic energies, gas phase; products apart; closed-shell steps only; from a machine-learned potential)

(reaction energy; kcal/mol)
- O=C(O)CC([SiH3])S → CC([SiH3])S.O=C=O: -4.4 ± 0.5
- COCC1(C(=O)O)CO1 → COCC1CO1.O=C=O: -5.5 ± 0.4
- O=C(O)C1CC1=O → CC=C=O.O=C=O: -24.0 ± 0.3
- C=C/C(=N/C)SC(=O)O → C=CC(=S)NC.O=C=O: -20.1 ± 0.6
- C=C/C(=N/C)SC(=O)O → C=C/C(S)=N/C.O=C=O: -8.5 ± 0.6